Calculated reaction path (electronic energies, gas phase; machine-learned potential, ±3 kJ/mol)

CS(=O)(=O)O[C@@H]1C[C@H](O)CO1 → CS(=O)(=O)O.OC1C=COC1

Reactant (Å):
O -0.3 0.8 -1.0
C -0.5 0.9 0.4
C -1.8 0.3 0.7
C -2.0 -0.7 -0.4
C -1.0 -0.3 -1.5
O 0.5 0.1 1.1
S 2.0 0.6 1.2
C 2.7 0.1 -0.3
O 2.5 -0.2 2.3
O 2.0 2.0 1.3
O -1.7 -2.0 0.2
H -0.3 1.9 0.7
H -2.6 1.1 0.6
H -1.9 -0.1 1.7
H -3.0 -0.8 -0.7
H -0.3 -1.1 -1.7
H -1.5 0.0 -2.4
H 2.1 0.6 -1.1
H 3.7 0.5 -0.3
H 2.7 -1.0 -0.4
H -1.8 -2.7 -0.4

Transition state (Å), 142 kJ/mol above it:
O -0.9 -0.3 -2.1
C -0.8 0.8 -1.3
C -1.4 0.7 -0.1
C -2.2 -0.6 -0.1
C -1.5 -1.3 -1.2
O 1.5 0.1 -0.7
S 1.9 -0.0 0.7
C 3.1 1.2 1.0
O 2.4 -1.3 1.1
O 0.7 0.4 1.5
O -2.1 -1.3 1.1
H -0.2 1.6 -1.8
H -1.8 1.6 0.3
H -0.4 0.5 0.7
H -3.2 -0.4 -0.3
H -0.7 -2.0 -0.8
H -2.2 -1.9 -1.9
H 2.7 2.2 0.6
H 3.3 1.2 2.0
H 3.9 1.0 0.4
H -2.8 -2.0 1.2

Product (Å), at +19 kJ/mol:
O -0.2 1.1 -1.4
C -0.7 2.1 -0.6
C -1.8 1.7 0.1
C -2.0 0.2 -0.2
C -1.1 0.1 -1.4
O 0.6 -2.2 0.4
S 1.6 -1.4 1.1
C 2.6 -0.5 -0.0
O 2.4 -2.1 2.0
O 0.8 -0.3 1.9
O -1.6 -0.5 0.9
H -0.2 3.0 -0.5
H -2.4 2.3 0.8
H -0.1 -0.2 1.5
H -3.1 -0.0 -0.5
H -0.6 -0.9 -1.5
H -1.7 0.2 -2.3
H 1.9 0.1 -0.7
H 3.2 0.1 0.5
H 3.1 -1.2 -0.6
H -1.4 -1.4 0.6

Changing bonds at start, saddle and product (Å; atoms numbered as listed): C2–O6 1.45, 2.42, 4.56; C3–H14 1.09, 1.26, 2.98; O10–H14 4.42, 1.37, 1.00


C=C(C)CC(Br)=C(C)C → Br.C=C(C)C=C=C(C)C (loss of hydrogen bromide)

Reactant (Å):
C -1.2 1.1 2.2
C -1.3 1.0 0.8
C -2.5 0.5 0.2
C -0.1 1.4 -0.1
C 0.3 0.3 -1.0
Br -0.4 0.5 -2.8
C 1.2 -0.7 -0.7
C 1.6 -1.7 -1.7
C 1.7 -0.8 0.7
H -0.3 1.5 2.6
H -2.0 0.8 2.8
H -3.3 0.2 0.9
H -2.9 1.2 -0.5
H -2.3 -0.4 -0.4
H 0.7 1.8 0.6
H -0.5 2.3 -0.7
H 1.3 -1.5 -2.7
H 2.7 -1.8 -1.6
H 1.2 -2.7 -1.4
H 1.4 -0.1 1.4
H 2.8 -0.8 0.6
H 1.4 -1.8 1.1

Transition state (Å), 248 kJ/mol above it:
C -1.4 1.7 2.2
C -1.3 1.2 0.9
C -2.4 0.4 0.3
C -0.0 1.4 0.1
C 0.6 0.2 -0.3
Br -0.5 1.1 -2.9
C 1.3 -0.9 -0.6
C 1.5 -1.6 -1.8
C 1.9 -1.5 0.7
H -0.5 2.2 2.6
H -2.2 1.6 2.8
H -3.2 0.3 1.0
H -2.8 1.0 -0.6
H -2.1 -0.5 -0.1
H 0.6 2.2 0.4
H -0.4 1.6 -1.0
H 1.0 -1.1 -2.7
H 2.6 -1.7 -2.0
H 1.1 -2.6 -1.7
H 1.6 -0.9 1.6
H 3.0 -1.5 0.6
H 1.5 -2.5 0.8

Product (Å), at +93 kJ/mol:
C -1.7 2.3 1.6
C -1.2 1.2 1.1
C -2.1 -0.0 0.8
C 0.2 1.2 0.6
C 0.8 0.1 0.1
Br -1.1 2.0 -2.8
C 1.3 -1.0 -0.4
C 1.4 -1.2 -1.9
C 2.0 -2.0 0.5
H -1.1 3.2 1.7
H -2.7 2.4 1.9
H -3.1 0.1 1.2
H -2.1 -0.3 -0.2
H -1.6 -0.9 1.4
H 0.8 2.1 0.8
H -0.5 1.6 -1.5
H 0.8 -0.5 -2.5
H 2.4 -1.3 -2.2
H 0.9 -2.2 -2.1
H 1.9 -1.7 1.5
H 3.0 -2.1 0.2
H 1.5 -3.0 0.3

Bond lengths, start to saddle to product (Å; atoms in order): C4–H16 1.09, 1.20, 2.32; C5–Br6 1.91, 2.97, 3.90; Br6–H16 2.75, 2.02, 1.43


C=C=NCC(F)=C=C → C=C(F)C(=C)CC#N ([3,3] sigmatropic shift)

Reactant (Å):
C -1.4 -1.8 1.5
C -0.2 -1.6 1.0
N 0.9 -1.6 0.5
C 1.5 -0.4 -0.1
C 0.7 0.8 0.0
F 0.6 1.3 1.3
C 0.0 1.4 -0.9
C -0.6 2.0 -1.9
H -2.2 -2.1 0.9
H -1.6 -1.5 2.6
H 2.5 -0.3 0.4
H 1.7 -0.6 -1.1
H -1.6 1.7 -2.2
H -0.1 2.8 -2.5

Transition state (Å), 87 kJ/mol above it:
C -0.9 -0.8 1.3
C 0.3 -1.3 1.2
N 1.4 -1.5 0.8
C 1.7 -0.3 -0.6
C 0.5 0.0 -1.1
F 0.1 -0.8 -2.1
C -0.5 0.7 -0.4
C -1.2 1.7 -0.2
H -1.1 -0.1 2.1
H -1.7 -1.3 0.9
H 2.4 -0.9 -1.2
H 2.2 0.4 0.0
H -1.9 1.8 0.6
H -1.1 2.6 -0.9

Product (Å), at -200 kJ/mol:
C -1.0 -0.9 0.8
C 0.0 -1.7 1.4
N 0.8 -2.4 1.9
C 1.6 0.5 -1.5
C 0.4 -0.0 -1.1
F -0.0 -1.1 -1.8
C -0.4 0.3 0.1
C -0.6 1.6 0.5
H -1.7 -0.5 1.6
H -1.6 -1.5 0.2
H 2.1 0.2 -2.3
H 2.0 1.3 -0.9
H -1.2 1.8 1.3
H -0.2 2.4 -0.1

Bond lengths, start to saddle to product (Å; atoms in order): N3–C4 1.47, 1.77, 4.52; C1–C7 4.24, 2.24, 1.51